Easiest reactions found, calculated (gas phase, no zero-point energy; relative to separate molecules; closed-shell steps only; machine-learned potential, ±0.4 kcal/mol)

# C/C(F)=N\N.COBC(C)C
* CC(C)BOCC(C)(F)NN, barrier 72.3 kcal/mol; energy change -17.5 kcal/mol  (addition)

---

# O=C1CCNC1
* C1C[C@H]2O[C@H]2N1, barrier 54.0 kcal/mol; energy change +18.9 kcal/mol
* [O-]C1=CC[NH2+]C1, barrier 58.8 kcal/mol; energy change +39.6 kcal/mol  (hydrogen shift)
* C=NCC(=C)O, barrier 63.6 kcal/mol; energy change +21.5 kcal/mol
* C=NCC(C)=O, barrier 66.5 kcal/mol; energy change +11.8 kcal/mol
* OC1=CCNC1, barrier 77.5 kcal/mol; energy change +12.4 kcal/mol  ([1,3] hydrogen shift)
* OC1=CNCC1, barrier 78.3 kcal/mol; energy change +12.4 kcal/mol  ([1,3] hydrogen shift)
* OC12CCN1C2, barrier 83.9 kcal/mol; energy change +39.5 kcal/mol